Partners for NC(=O)CF: lowest calculated barriers found (gas phase, electronic energies; relative to separate molecules)

| partner | products | barrier (kcal/mol) | reaction energy (kcal/mol) |
|---|---|---|---|
| nitrone | CN(CN)OC(=O)CF | 30.3 ± 0.7 | -8.0 ± 0.6 |
| methyl vinyl ether | COC(C)NC(=O)CF | 52.1 ± 0.6 | -22.7 ± 0.6 |
| hydroxyborane | NC(CF)OBO | 19.8 ± 0.5 | -37.1 ± 0.5 |
| furan | N[C@]1(CF)O[C@@H]2C=C[C@H]1O2 | 40.5 ± 0.7 | 18.9 ± 0.7 |
| formic acid | NC(O)(CF)OC=O | 11.7 ± 0.6 | 3.7 ± 0.6 |
| ozone | NC(=O)C(F)OOO | 28.1 ± 2.1 | -47.3 ± 0.6 |